Computed reactions and their energies (gas phase, electronic energies; relative to separate molecules; closed-shell steps only)

FC1=CC1S.F[C@@]1(Br)S[C@H]1S
1. F[C@H]1[C@H](S)[C@@H]1S[C@@H]1S[C@@]1(F)Br; energy change -49.9 ± 0.8 kcal/mol

C/[O+]=C(\O)COC(C)=O
1. COC(=O)COC(C)=[OH+]; energy change 0.3 ± 0.4 kcal/mol